Computed activation energies (gas phase, no zero-point energy; relative to separate molecules; from a machine-learned potential)

Start: C=C(C)c1ccc(N)cc1.C=[N+](C)[O-]
1. CN1CCC(C)(c2ccc(N)cc2)O1; barrier 12.8 ± 1.0 kcal/mol
2. CN1CC(C)(c2ccc(N)cc2)CO1; barrier 16.1 ± 1.0 kcal/mol
3. C=C(CCN(C)O)c1ccc(N)cc1; barrier 41.4 ± 1.0 kcal/mol

Start: C#N.C=C/C=C/c1ccc(OC)cc1
1. COc1ccc(C2C=CCC=N2)cc1; barrier 26.9 ± 1.0 kcal/mol

Start: O/C=C/CC(S)Cl
1. Cl.O/C=C/CC=S; barrier 42.4 ± 0.5 kcal/mol
2. O[C@H]1CC[C@H](Cl)S1; barrier 47.1 ± 0.5 kcal/mol
3. O[C@H]1CC[C@@H](Cl)S1; barrier 50.0 ± 0.5 kcal/mol
4. C/C=C/O.S=CCl; barrier 81.0 ± 0.5 kcal/mol

Start: C=C/C=C/C1CO1.F
1. C[C@H](F)/C=C/[C@H]1CO1; barrier 46.6 ± 0.6 kcal/mol
2. C[C@H](F)/C=C/[C@@H]1CO1; barrier 47.2 ± 0.6 kcal/mol
3. C/C=C\[C@H](F)[C@H]1CO1; barrier 49.1 ± 0.6 kcal/mol
4. C=C[C@H](F)C[C@H]1CO1; barrier 50.8 ± 0.6 kcal/mol
5. C=C[C@H](F)C[C@@H]1CO1; barrier 51.2 ± 0.6 kcal/mol
6. FCC/C=C/C1CO1; barrier 52.2 ± 0.6 kcal/mol
7. C=CC[C@H](F)[C@@H]1CO1; barrier 53.0 ± 0.6 kcal/mol
8. FC/C=C/CC1CO1; barrier 67.4 ± 0.6 kcal/mol

Start: C=C=C1CO[C@H](C)C[C@@H]1N
1. CC#CCOC(C)CC=N; barrier 50.4 ± 0.7 kcal/mol
2. C=CC(=C)C(N)CC(C)=O; barrier 58.2 ± 0.7 kcal/mol
3. C=C=C(CO)C(N)CC=C; barrier 72.2 ± 0.7 kcal/mol
4. C=C=CCOC(C)CC=N; barrier 81.3 ± 0.7 kcal/mol
5. C=C(C)C(=C)C(N)CC=O; barrier 99.4 ± 0.8 kcal/mol

Start: NC(=O)/C=C\C=C/Oc1ccccc1
1. NC1=CC=CC(Oc2ccccc2)O1; barrier 28.1 ± 1.0 kcal/mol
2. N=C1CC=CC(Oc2ccccc2)O1; barrier 76.3 ± 1.0 kcal/mol
3. NC(=O)/C=C\CC=O.c1ccccc#1; barrier 88.5 ± 1.0 kcal/mol

Start: C=C(C)S(C)=O.c1ccoc1
1. CS(=O)C1(C)CC2C=CC1O2; barrier 21.1 ± 0.8 kcal/mol
2. C=C(CC1CC=CO1)S(C)=O; barrier 38.4 ± 0.8 kcal/mol
3. C=C(CC1C=COC1)S(C)=O; barrier 45.0 ± 0.8 kcal/mol
4. C[C-]1CC2OC=CC2O[S+]1C; barrier 51.1 ± 0.8 kcal/mol
5. C[C-]1CC2C=COC2O[S+]1C; barrier 54.5 ± 0.8 kcal/mol
6. C=C(C)SC.O=C/C=C\C=O; barrier 63.4 ± 0.8 kcal/mol

Start: C=C(C)CCl.C=CC(=C)C
1. CC1=CCCC(C)(CCl)C1; barrier 23.9 ± 0.7 kcal/mol
2. CC1=CCC(C)(CCl)CC1; barrier 24.1 ± 0.7 kcal/mol
3. C=C(CCl)CC(C)C(=C)C; barrier 38.9 ± 0.7 kcal/mol
4. C=CC(C)(C)CC(=C)CCl; barrier 40.8 ± 0.7 kcal/mol
5. C=CC(C)(C)C/C(C)=C/Cl; barrier 45.7 ± 2.1 kcal/mol
6. C=C=C(C)CC(C)(C)CCl; barrier 46.7 ± 0.7 kcal/mol